Computed activation energies (electronic energies, gas phase; ±0.6 kcal/mol)

N#C[C@@]1(O)NC[C@]1(N)F
1. N=C=C(O)NCC(=N)F; activation energy 46.1 kcal/mol

* * *

CC1=CC(=O)SC1C=S
1. CC(C=S)(C=S)C=C=O; activation energy 46.4 kcal/mol
2. CC1C=C([O-])[S+]=C1C=S; activation energy 49.6 kcal/mol  ([1,2] hydrogen shift)
3. C[C@@]1(C=C=O)S[C@H]1C=S; activation energy 53.1 kcal/mol  ([1,3] shift of a group)
4. CC1=CC(=O)S/C1=C/S; activation energy 53.5 kcal/mol  ([1,3] hydrogen shift)
5. C/C(C=C=O)=C(/S)C=S; activation energy 54.1 kcal/mol
6. CC1=CC(=S)OSC=C1; activation energy 61.0 kcal/mol  ([3,3] sigmatropic shift)
7. CC1=C=C(O)SC1C=S; activation energy 76.6 kcal/mol  ([1,3] hydrogen shift)
8. C/C(C=C=S)=C/C(O)=S; activation energy 92.6 kcal/mol

* * *

C=C1OC(=O)CCC1(C)C
1. CC1(C)CCC(=O)CC1=O; activation energy 52.0 kcal/mol  ([1,3] shift of a group)
2. CC(=O)C(C)(C)CC=C=O; activation energy 66.9 kcal/mol
3. C=C1OC(O)=CCC1(C)C; activation energy 71.6 kcal/mol  ([1,3] hydrogen shift)

* * *

C#COC/N=C(\C)CN
1. C=NC(C)(C=C=O)CN; activation energy 16.4 kcal/mol  ([3,3] sigmatropic shift)
2. C/C(CN)=N\CC=C=O; activation energy 34.8 kcal/mol  ([1,3] shift of a group)
3. C=CO/C=N\C(=C)CN; activation energy 59.7 kcal/mol
4. C#CO/C=N/C(=C)C.N; activation energy 78.3 kcal/mol  (loss of ammonia)